Computed reactions, easiest found (gas phase, electronic energies; reactants and products apart; closed-shell steps only; machine-learned potential, ±0.6 kcal/mol)

# C=[N+](C)[O-].N=Cc1ccc(N)cc1

| product | barrier (kcal/mol) | reaction energy (kcal/mol) | kind |
|---|---|---|---|
| CN1C[C@H]2C(C=N)=CC=C(N)[C@H]2O1 | 22.4 | -5.0 | [3+2] cycloaddition |
| CN1C[C@]2(N)C=CC(C=N)=C[C@@H]2O1 | 30.5 | 7.0 | cycloaddition |

---

# N/C(O)=C1/NO1.O=CC(F)CO

| product | barrier (kcal/mol) | reaction energy (kcal/mol) | kind |
|---|---|---|---|
| NC(=O)[C@]1([C@H](O)[C@H](F)CO)NO1 | 4.5 | -63.4 | addition |
| N=C(O)[C@]1([C@H](O)[C@H](F)CO)NO1 | 12.2 | -48.2 | addition |

---

# C/C(F)=C/CC(C)C

| product | barrier (kcal/mol) | reaction energy (kcal/mol) | kind |
|---|---|---|---|
| C=C=CCC(C)C.F | 71.8 | 28.8 | loss of hydrogen fluoride |

---

# O=C1NCNCO1

| product | barrier (kcal/mol) | reaction energy (kcal/mol) | kind |
|---|---|---|---|
| C=NCNC(=O)O | 45.6 | 4.4 |  |
| OC1=NCNCO1 | 45.7 | 11.1 | [1,3] hydrogen shift |
| C=NCN.O=C=O | 64.8 | 7.4 | loss of carbon dioxide |
| O=C=NCNCO | 75.0 | 13.0 |  |